Isomers, calculated energies in kJ/mol (electronic energies, gas phase; best shapes found; from a machine-learned potential)

C#C/C=C(\[O-])OO  0
C#CCC(=O)O[O-]  28 ± 1
O=C1C[C-]=COO1  59 ± 1
C#CCC1([O-])OO1  63 ± 1
[C-]#CCC(=O)OO  84 ± 1

NC(=O)C1CNC=CN1  0
N=C(O)C1CNC=CN1  51 ± 3
N[C@@]1(O)[C@H]2CN[C@@H]1C=N2  88 ± 3
N[C@@]1(O)[C@@H]2C=NC[C@H]1N2  134 ± 3
N=C([O-])C1CNCC=[NH+]1  161 ± 3